Calculated reactions and barriers (electronic energies, gas phase; products apart; closed-shell steps only; ±3 kJ/mol)

reactant: CN/[N:1]=C(\C)[CH2:2][C:3](C)(C)[CH3:4]
product: CN[NH:1]C(C)=[CH2:2].C[C:3](C)=[CH2:4]
bonds: broken C2–C3, C4–H5; formed N1–H5
barrier: 264 kJ/mol
reaction energy: 139 kJ/mol

reactant: CC(C)(C)C/[C:2](=N/[NH:1]C)[CH3:3]
product: CC(C)(C)C[C:2]/N=[N:1]/C.[CH4:3]
bonds: broken N1–H4, C2–C3; formed C3–H4
barrier: 334 kJ/mol
reaction energy: 173 kJ/mol